Lowest calculated barriers found (electronic energies, gas phase; products apart; closed-shell steps only)

reaction, barrier, reaction energy (eV)
C/C(Cl)=C1/NC(Cl)=N/C1=N/S -> CC(Cl)c1[nH]c(Cl)nc1N=S | 0.97 ± 0.03 | 0.04 ± 0.09
C#CC(=O)C1NCO1 -> C#CC(=O)C=O.C=N | 1.58 ± 0.02 | 0.18 ± 0.02
C#CC(=O)C1NCO1 -> C#CC(=O)C=N.C=O | 1.79 ± 0.03 | 0.11 ± 0.02
[BH3-][O+]=C -> BOC | 0.60 ± 0.01 | -2.04 ± 0.01
NC1CCSS1 -> N=CCCSS | 1.64 ± 0.02 | 0.55 ± 0.02
NC1CCSS1 -> [S-]C1CCS[NH2+]1 | 2.55 ± 0.09 | 1.59 ± 0.02
NC1CCSS1 -> N/C=C\CSS | 2.97 ± 0.02 | 0.58 ± 0.02
NC1CCSS1 -> NC(S)CC=S | 3.43 ± 0.09 | 0.92 ± 0.02
NC1CCSS1 -> CCSSC=N | 4.42 ± 0.02 | 0.35 ± 0.02
CCC1CN(S)C=N1 -> CCC1=NC=NC1.S | 2.29 ± 0.03 | 0.03 ± 0.02
CCC1CN(S)C=N1 -> C=C.SN1CC=NC1 | 2.96 ± 0.03 | 1.58 ± 0.02
CCC1CN(S)C=N1 -> CCC1CN(S)[C]N1 | 3.07 ± 0.02 | 1.06 ± 0.02
CCC1CN(S)C=N1 -> CCC1CN1/C=N/S | 3.10 ± 0.09 | 1.14 ± 0.02
CCC1CN(S)C=N1 -> C/C=C/CN(S)C=N | 3.16 ± 0.03 | 0.52 ± 0.02
CCC1CN(S)C=N1 -> CC/C(C)=N/C=N/S | 3.34 ± 0.02 | 0.35 ± 0.02
CCC1CN(S)C=N1 -> C=NC(S)/N=C/CC | 3.77 ± 0.09 | 0.65 ± 0.02
CC([SiH3])C(C)(C)N -> CC(C)=C(C)[SiH3].N | 2.85 ± 0.02 | 0.64 ± 0.02
CC([SiH3])C(C)(C)N -> C=C(C)C(C)[SiH3].N | 3.18 ± 0.02 | 0.65 ± 0.02
CC([SiH3])C(C)(C)N -> CC(C)=N.CC[SiH3] | 4.15 ± 0.02 | 0.62 ± 0.02
CC([SiH3])C(C)(C)N -> C.C/C(N)=C(\C)[SiH3] | 4.31 ± 0.02 | 0.61 ± 0.02
CC([SiH3])C(C)(C)N -> CC(N)C(C)(C)[SiH3] | 4.52 ± 0.02 | 0.10 ± 0.02
CC([SiH3])C(C)(C)N -> CC(C)C(C)(N)[SiH3] | 4.60 ± 0.09 | 0.19 ± 0.02